Loss of hydrogen: 12 computed examples (gas phase, no zero-point energy; products apart; closed-shell steps only; ±0.4 kcal/mol)

barrier, reaction energy in kcal/mol
- NC[SiH2]O/C([SiH3])=C/CO → NC[SiH2]OC1=CCO[SiH2]1.[H][H]: 39.9, -12.8
- C=C(CNS)C(C)P → C=C(/C=[NH+]/[S-])C(C)P.[H][H]: 49.6, 28.6
- CC/C=C(/N)O → C/C=C\C(N)=O.[H][H]: 54.3, 11.3
- C=C=CPO → C#C/C=P/O.[H][H]: 59.2, 30.4
- C=C=CPO → C=C=CP=O.[H][H]: 71.1, 24.9
- NCC=C=CO → NCC#CC=O.[H][H]: 72.3, 27.4
- S=C1OCC=CCO1 → S=C1OC=CC=CO1.[H][H]: 74.2, 37.2
- OB(O)C1CN=NN1 → OB(O)C1C=NN=N1.[H][H]: 79.9, 28.4
- ClC1CN=NN1 → ClC1C=NN=N1.[H][H]: 82.3, 41.8
- C[C@H]1N=N[C@H]1C → CC1=NN=C1C.[H][H]: 89.4, 49.9
- N=C(O)CCO → N=C(O)CC=O.[H][H]: 93.8, 26.4
- N=C(O)CO → N=C(O)C=O.[H][H]: 95.0, 26.2